[1,5] shift of a group: 12 computed examples (gas phase, electronic energies; closed-shell steps only; machine-learned potential)

barrier, reaction energy in kcal/mol
O=C=C=C=C(O)CO → C=C(O)C#CC(=O)O: 56 ± 1, -32 ± 1
O/C(=C/c1ccco1)CC1CC1 → C=C(O)/C=C1/OC=CC1C1CC1: 80 ± 1, 16 ± 1
O=C/C=C(/O)CC(=O)O → C=C(O)/C=C\OC(=O)O: 47 ± 1, 11 ± 1
O=NC12COC(=S)C1=C2F → O=NC1=C(F)C2=C(OC1)S2: 11 ± 2, -3 ± 1
O=[N+]([O-])/C=C(\O)CS → O=N/C=C(\O)C[SH]=O: 102 ± 1, 15 ± 1
CC#C/C=C(/O)CO → C=C(O)C=C=C(C)O: 79 ± 2, -2 ± 1
CN1CC=NC(Cl)=C1Br → CC1CN=C(Br)C(Cl)=N1: 55 ± 1, -13 ± 1
C[Si](C)(C)C/C(O)=C/S(C)(=O)=O → C=C(O)C=S(C)(=O)O[Si](C)(C)C: 60 ± 1, 22 ± 1
C=C=C(/C=C\CF)CN → C=C/C=C(/CN)C(=C)F: 54 ± 1, -17 ± 1
CC1NC=NC1=S → CC1S/C1=N/C=N: 42 ± 1, 29 ± 1
CCCSC=C=C=N → CCCNC#CC=S: 71 ± 1, 3 ± 1
C=CC1=C(F)C1OC → COC/C=C1C=C\1F: 70 ± 1, 12 ± 1